[1,4] hydrogen shift, calculated (electronic energies, gas phase; closed-shell steps only; from a machine-learned potential)

barrier in eV
C=C([O-])C(=O)O>>C=C(O)C(=O)[O-]  0.05 ± 0.01
C=C1CSC(C)=C1N>>CC1=[S+]CC(C)=C1[NH-]  2.53 ± 0.03
O=C1CN=C[SiH2]O1>>OC1=[O+][SiH-]C=NC1  2.96 ± 0.02
CC/C(C)=C/NN>>CCC(C)/C=[NH+]/[NH-]  3.19 ± 0.02
C=C(S)N(P)OC>>CO/[N+]([PH-])=C(/C)S  1.34 ± 0.02
C=C(COCC)NC>>[CH2-]/[NH+]=C(\C)COCC  2.38 ± 0.02
CCN(S)C#CO>>CC[N+]([S-])=C=CO  1.29 ± 0.02
CC(=O)/[NH+]=C1/CC1[N+](=O)[O-]>>CC(=O)NC1=CC1[N+](=O)O  0.78 ± 0.03
CC(=O)C1=CS1>>C/C(O)=C1/[C]S1  2.43 ± 0.02
CC1(C)SCC(F)=C1NS>>CC1(C)SCC(F)/C1=[NH+]\[S-]  1.44 ± 0.03
C=C(F)/C(C)=C/SC>>CS[C]/C(C)=C(\C)F  2.52 ± 0.02
C=C1C(=O)CNC1=O>>CC1=C([O-])[NH+]=CC1=O  3.84 ± 0.03